Loss of chloromethane: 6 computed examples (electronic energies, gas phase; products apart; closed-shell steps only; ±0.6 kcal/mol)

reaction energy in kcal/mol
- CC/C(=N\CCl)OC → C=NC(=C)OC.CCl: 33.9
- C/N=C(\CCCl)OC → C=NC(=C)OC.CCl: 31.6
- COCC/C(=N\CCCl)OC → C=N/C(=C\COC)OC.CCl: 37.5
- CO/C(CC=O)=N/CCCl → C=N/C(=C/C=O)OC.CCl: 30.4
- N[C@@H]1CCC[Si@@H]1CCl → CCl.NC1CCC=[SiH]1: 54.7
- C/C(N)=N/CC(N)CCl → C/C(N)=N/CC=N.CCl: 20.8